Computed reactant, transition state and product (gas phase, no zero-point energy; ±0.6 kcal/mol)

CSCC(=N)Cl → CSC=C=N.Cl (loss of hydrogen chloride)

12
reactant, positions in Å
C -0.426 1.498 -0.211
C 0.765 0.595 -0.242
N -0.517 2.533 -0.915
Cl -1.698 0.974 0.900
S 0.445 -0.983 -1.068
C 0.007 -2.034 0.329
H 1.125 0.400 0.768
H 1.539 1.103 -0.811
H -1.398 3.022 -0.779
H 0.791 -2.009 1.083
H -0.065 -3.044 -0.069
H -0.945 -1.750 0.766

12
transition state, 45.0 kcal/mol above the reactant
C -0.169 1.477 -0.698
C 0.922 0.634 -0.411
N -1.123 2.105 -0.857
Cl -0.120 0.789 2.360
S 0.749 -0.975 -1.206
C -0.184 -1.855 0.064
H 0.724 0.572 0.776
H 1.878 1.115 -0.596
H -1.958 2.583 -0.582
H 0.348 -1.843 1.010
H -0.277 -2.872 -0.311
H -1.170 -1.422 0.201

12
product, 25.2 kcal/mol relative to the reactant
C -0.057 1.563 -0.900
C 0.818 0.590 -0.733
N -0.827 2.474 -1.153
Cl -1.384 0.983 2.189
S 0.490 -1.000 -1.413
C 0.245 -1.973 0.090
H -0.509 0.744 1.278
H 1.779 0.814 -0.290
H -1.527 2.679 -0.445
H 1.107 -1.885 0.746
H 0.148 -3.008 -0.230
H -0.660 -1.672 0.611

Bond lengths, start to saddle to product (Å; atoms in order): C1–Cl4 1.77, 3.14, 3.41; C2–H7 1.09, 1.20, 2.41; Cl4–H7 2.88, 1.81, 1.29


C#CC(=N)Cc1ccc(N)cc1 → C#C[C@@H]1N[C@H]1c1ccc(N)cc1

22
reactant, positions in Å
C -2.389 0.428 0.208
C -1.417 -0.592 0.781
N -2.110 1.366 -0.610
C -3.747 0.280 0.672
C -4.851 0.090 1.120
C -0.006 -0.414 0.311
C 0.462 -1.061 -0.832
C 1.758 -0.869 -1.290
C 2.629 -0.015 -0.612
N 3.953 0.128 -1.026
C 2.167 0.643 0.531
C 0.868 0.443 0.978
H -1.474 -0.521 1.870
H -1.793 -1.585 0.525
H -1.113 1.329 -0.831
H -5.834 -0.047 1.497
H -0.197 -1.726 -1.375
H 2.101 -1.389 -2.174
H 4.389 0.988 -0.743
H 4.107 -0.059 -2.003
H 2.829 1.305 1.071
H 0.528 0.966 1.864

22
transition state, 76.2 kcal/mol above the reactant
C -2.280 0.623 0.981
C -1.446 -0.375 0.268
N -2.091 1.984 1.145
C -3.688 0.232 1.052
C -4.842 -0.103 1.116
C -0.061 -0.292 -0.056
C 0.496 -1.320 -0.850
C 1.816 -1.303 -1.246
C 2.668 -0.268 -0.838
N 4.013 -0.278 -1.185
C 2.150 0.733 -0.014
C 0.817 0.734 0.355
H -1.787 0.162 1.917
H -1.935 -1.330 0.122
H -1.154 2.229 0.832
H -5.866 -0.377 1.177
H -0.141 -2.134 -1.169
H 2.204 -2.100 -1.867
H 4.471 0.617 -1.143
H 4.235 -0.779 -2.029
H 2.802 1.519 0.344
H 0.481 1.514 1.022

22
product, 16.2 kcal/mol relative to the reactant
C -2.206 0.300 1.078
C -1.508 0.210 -0.242
N -2.041 1.493 0.227
C -3.514 -0.277 1.227
C -4.622 -0.741 1.338
C -0.033 0.074 -0.321
C 0.534 -1.010 -0.987
C 1.912 -1.174 -1.047
C 2.759 -0.247 -0.438
N 4.145 -0.432 -0.451
C 2.192 0.839 0.232
C 0.815 0.997 0.287
H -1.586 0.311 1.964
H -2.066 -0.302 -1.015
H -2.922 1.685 -0.236
H -5.594 -1.154 1.442
H -0.106 -1.737 -1.471
H 2.334 -2.023 -1.568
H 4.670 0.420 -0.344
H 4.479 -0.961 -1.239
H 2.838 1.566 0.708
H 0.385 1.853 0.788

Bond lengths, start to saddle to product (Å; atoms in order): C2–H13 1.09, 1.77, 2.21; C1–H13 2.12, 1.15, 1.08; C2–N3 2.50, 2.60, 1.47